Loss of hydrogen chloride: 6 computed examples (gas phase, electronic energies; products apart; closed-shell steps only; ±0.6 kcal/mol)

(barrier, reaction energy; kcal/mol)
C[C@]1(Cl)C(=O)CC[Si@@H]1Br → C=C1C(=O)CC[SiH]1Br.Cl: 52.2, +17.1
N/N=C1\CC(Cl)S1 → Cl.N/N=C1\C=CS1: 50.4, +22.8
CS[C@H](Cl)[C@H](C)/C=C/F → CS/C=C(C)/C=C/F.Cl: 40.7, +11.7
C[C@H]1C[C@](C)(Cl)SN(C)O1 → C=C1CC(C)ON(C)S1.Cl: 40.6, +22.5
CSC1CNOC1(Cl)Cl → CSC1=C(Cl)ONC1.Cl: 32.4, +16.4
F[C@H]1NC[C@@H]1Cl → Cl.FC1=CCN1: 74.1, +25.0